Easiest reactions found, calculated (gas phase, electronic energies; relative to the pair in contact; products in contact)

ClCCCc1ccccc1.[CH2-]C#N

| product | barrier (kJ/mol) | reaction energy (kJ/mol) | kind |
|---|---|---|---|
| N#CCCCCc1ccccc1.[Cl-] | 40 ± 4 | -213 ± 4 | substitution at carbon |
| CC#N.Cl[CH-]CCc1ccccc1 | 101 ± 4 | 87 ± 4 | hydrogen transfer between molecules |
| N#CCC1(CCCCl)C=C[CH-]C=C1 | 102 ± 4 | 55 ± 4 | addition |
| N#CCCCc1ccccc1.[CH2-]Cl | 363 ± 4 | 83 ± 4 | substitution at carbon |

---

C#CC(C)Cl.[Cl-]

| product | barrier (kJ/mol) | reaction energy (kJ/mol) | kind |
|---|---|---|---|
| CC=C=CCl.[Cl-] | 100 ± 2 | 1 ± 2 |  |
| C=C=C(C)Cl.[Cl-] | 181 ± 2 | 4 ± 2 | hydrogen shift, carried by another molecule |

---

CC(C)C(C)Cl.[F-]

| product | barrier (kJ/mol) | reaction energy (kJ/mol) | kind |
|---|---|---|---|
| CC=C(C)C.F.[Cl-] | 34 ± 2 | -74 ± 2 | loss of chloride |
| C=CC(C)C.F.[Cl-] | 40 ± 2 | -54 ± 2 | loss of chloride |
| CC(C)C(C)F.[Cl-] | 47 ± 2 | -107 ± 2 | substitution at carbon |
| C[C@H](F)[C@H](C)Cl.[CH3-] | 329 ± 2 | 264 ± 2 | substitution at carbon |

---

CC(Cl)c1ccco1.[F-]

| product | barrier (kJ/mol) | reaction energy (kJ/mol) | kind |
|---|---|---|---|
| C=Cc1ccco1.F.[Cl-] | 52 ± 3 | -78 ± 3 | loss of chloride |
| C/C=C1/C=CC(F)O1.[Cl-] | 77 ± 3 | -74 ± 3 |  |
| C/C=C1\OC=CC1F.[Cl-] | 96 ± 3 | -15 ± 3 |  |
| CC(Cl)=C=C/C=C\[O-].F | 120 ± 3 | 91 ± 3 |  |
| CC(Cl)C#C/C=C\[O-].F | 148 ± 3 | 71 ± 3 |  |
| CC(Cl)/C(F)=C\C=C/[O-] | 188 ± 3 | 23 ± 3 |  |

---

CS(=O)(=O)CCCl.[BH4-]

| product | barrier (kJ/mol) | reaction energy (kJ/mol) | kind |
|---|---|---|---|
| CCS(C)(=O)=O.[BH3-]Cl | 84 ± 2 | -187 ± 2 |  |
| B.C.O=S([O-])CCCl | 164 ± 2 | 36 ± 2 | loss of methane |
| B.CCCl.CS(=O)[O-] | 174 ± 2 | 34 ± 2 |  |

---

N#Cc1ccc(CCCl)cc1.[OH-]

| product | barrier (kJ/mol) | reaction energy (kJ/mol) | kind |
|---|---|---|---|
| C=Cc1ccc(C#N)cc1.O.[Cl-] | 21 ± 4 | -165 ± 4 | loss of chloride |
| N#Cc1c[c-]c(CCCl)cc1.O | 32 ± 4 | 26 ± 4 | hydrogen transfer between molecules |
| N#Cc1ccc(C[CH-]Cl)cc1.O | 40 ± 4 | 38 ± 4 | hydrogen transfer between molecules |

---

FC(F)(F)c1ccc(CCCl)cc1.O=[N+]=O

| product | barrier (kJ/mol) | reaction energy (kJ/mol) | kind |
|---|---|---|---|
| O=[N+]1O[C@@]2(C(F)(F)F)C=C[C@]1(CCCl)C=C2 | 57 ± 5 | 22 ± 5 | [4+2] cycloaddition |

---

C=C[O-].ClCCc1ccc(Cl)cc1

| product | barrier (kJ/mol) | reaction energy (kJ/mol) | kind |
|---|---|---|---|
| C=COCCc1ccc(Cl)cc1.[Cl-] | 55 ± 4 | -89 ± 4 | substitution at carbon |
| C=CO.C=Cc1ccc(Cl)cc1.[Cl-] | 64 ± 4 | -91 ± 4 | loss of chloride |
| C=CCl.C=C[O-].Clc1ccccc1 | 309 ± 4 | 112 ± 4 |  |